[4+2] cycloaddition, calculated (electronic energies, gas phase; relative to separate molecules; closed-shell steps only; from a machine-learned potential, ±0.8 kcal/mol)

(barrier; kcal/mol)
C=C1CCC=N1.CCC(=O)[SiH3] → CC[C@]1([SiH3])CC2=N[C@@H](CC2)O1: 34.2
C=C1C2=CC12.C=CNC(C)F → C[C@H](F)N[C@H]1CCC2=C3[C@H]2[C@@H]31: 24.4
C=CCC(C)=N.O=C1CN=C1Br → CC(=N)CC1COC2=C(Br)N1C2: 70.3
C=C(S)C#CCl.COBC(=O)F → COBC1(F)CC(S)=C=C(Cl)O1: 29.5
C=NC#CBO.ClC1C=NNC1 → OBC1=C=NCN2NC[C@H](Cl)[C@@H]12: 13.1